Calculated reactions, lowest barriers found (gas phase, electronic energies; reactants and products apart; closed-shell steps only; machine-learned potential)

reaction, barrier, reaction energy (kJ/mol)
CCCC(C)(F)CF>>C=C(CF)CCC.F,250 ± 2,74 ± 2
CCCC(C)(F)CF>>CC/C=C(\C)CF.F,253 ± 2,67 ± 2
CCCC(C)(F)CF>>CCC/C(C)=C\F.F,263 ± 2,64 ± 2
CCCC(C)(F)CF>>CCCC(F)(F)CC,379 ± 2,-42 ± 2
CCCC(C)(F)CF>>C=C(F)CCC.CF,399 ± 9,116 ± 2
[BH3-][N+]#C/C=C/c1cccs1>>BN=C=CCc1cccs1,206 ± 3,-37 ± 3
[BH3-][N+]#C/C=C/c1cccs1>>[BH2-]1N/C1=C\C=C1/C=CC=[S+]1,211 ± 3,49 ± 3
COC(=S)CBr.O=C1CC2=NB12>>COC(S)(CBr)[N+]1=BC(=O)C=[C-]1,130 ± 4,-43 ± 4
NC(Cl)N1BC1.O=c1oc(=O)c(=O)os1>>N[C@@H](Cl)N1CB1O[C@@H]1OSC(=O)OC1=O,101 ± 5,-165 ± 4
NC(Cl)N1BC1.O=c1oc(=O)c(=O)os1>>NC(Cl)N1CB1OSC(=O)OC(=O)C=O,120 ± 4,-153 ± 4
NOC1C=COC(=O)OC1>>NOC(=O)OC/C=C\C=O,166 ± 3,-33 ± 3
NOC1C=COC(=O)OC1>>NO[C@@H]1COC(=O)[C@H]1C=O,203 ± 3,-63 ± 3
NOC1C=COC(=O)OC1>>N=O.O=C1OCC=CCO1,219 ± 3,115 ± 3
NOC1C=COC(=O)OC1>>N.O=C1C=COC(=O)OC1,284 ± 3,-147 ± 3
COCC(C)C(N)=C=C=O>>COCC(C)C(=N)C=C=O,182 ± 3,-18 ± 3
COCC(C)C(N)=C=C=O>>C=C(C)C(N)=C=C=O.CO,290 ± 3,67 ± 3
COCC(C)C(N)=C=C=O>>C=CCOC.NC#CC=O,309 ± 3,195 ± 3
COCC(C)C(N)=C=C=O>>COCC1CC(=O)C=C1N,401 ± 3,-138 ± 3
COCC(C)C(N)=C=C=O>>CCCOC.N=C=C=C=O,402 ± 3,101 ± 3
COCC(C)C(N)=C=C=O>>COC[C@@H]1C[C@]1(N)C#CO,418 ± 3,183 ± 3
C=C=CC(CC)CO>>C=C/C=C\CC.C=O,183 ± 1,25 ± 1
C=C=CC(CC)CO>>CCC1C=C(C)OC1,234 ± 1,-118 ± 1
C=C=CC(CC)CO>>C#CC.C/C=C/CO,247 ± 1,96 ± 1
C=C=CC(CC)CO>>C=C1CC(CC)CO1,269 ± 2,-112 ± 1
C=C=CC(CC)CO>>C=C=CC(=C)CC.O,294 ± 1,29 ± 1
C=CC[C@@H](N)[C@H]([SiH3])Cl>>C=CC.N=CC([SiH3])Cl,219 ± 2,82 ± 2
C=CC[C@@H](N)[C@H]([SiH3])Cl>>N[C@@H]1CCC[SiH2][C@@H]1Cl,221 ± 2,-117 ± 2
C=CC[C@@H](N)[C@H]([SiH3])Cl>>C=CCC(N)C[SiH2]Cl,224 ± 2,-161 ± 2
C=CC[C@@H](N)[C@H]([SiH3])Cl>>C=CC/C=C(/[SiH3])Cl.N,251 ± 2,56 ± 2
C=CC[C@@H](N)[C@H]([SiH3])Cl>>C=CCC(N)C=[SiH2].Cl,308 ± 9,151 ± 2
C=CC[C@@H](N)[C@H]([SiH3])Cl>>C=CCC=N.[SiH3]CCl,330 ± 2,88 ± 2
C=CC[C@@H](N)[C@H]([SiH3])Cl>>[SiH3][C@H](Cl)[C@H]1CCCN1,402 ± 2,-42 ± 2